Calculated reaction path (gas phase, electronic energies; ±3 kJ/mol)

C[C@H]1SCCO[C@@H]1N → CC(C=N)SCCO

19
reactant, positions in Å
C 0.653 -2.062 -0.882
C -0.038 -0.729 -0.645
S -1.554 -1.075 0.293
C -2.059 0.619 0.641
C -0.911 1.414 1.227
O 0.180 1.497 0.331
C 0.850 0.256 0.108
N 2.048 0.505 -0.633
H 1.529 -1.923 -1.509
H -0.026 -2.765 -1.364
H 0.974 -2.496 0.066
H -0.319 -0.269 -1.596
H -2.882 0.556 1.353
H -2.420 1.098 -0.270
H -1.219 2.442 1.415
H -0.590 0.962 2.172
H 1.116 -0.180 1.079
H 1.816 0.985 -1.494
H 2.651 1.122 -0.106

19
transition state, 241 kJ/mol above the reactant
C 0.605 -2.259 -0.912
C 0.102 -0.869 -0.531
S -1.336 -1.038 0.555
C -1.946 0.657 0.438
C -1.029 1.651 1.132
O 0.316 1.457 0.759
C 1.231 -0.102 0.085
N 1.897 0.752 -0.699
H 1.466 -2.176 -1.573
H -0.182 -2.812 -1.421
H 0.900 -2.821 -0.025
H -0.210 -0.329 -1.426
H -2.932 0.659 0.902
H -2.064 0.901 -0.619
H -1.332 2.670 0.880
H -1.110 1.527 2.215
H 1.665 -0.530 0.986
H 0.998 1.575 -0.304
H 2.761 1.044 -0.256

19
product, 63 kJ/mol relative to the reactant
C 0.477 -2.533 -0.864
C 0.205 -1.045 -0.681
S -1.069 -0.875 0.607
C -1.651 0.820 0.335
C -1.159 1.849 1.337
O 0.239 2.029 1.331
C 1.449 -0.320 -0.286
N 1.842 0.709 -0.924
H 1.249 -2.682 -1.618
H -0.428 -3.048 -1.177
H 0.820 -2.981 0.069
H -0.179 -0.607 -1.602
H -2.740 0.782 0.377
H -1.376 1.110 -0.680
H -1.675 2.793 1.130
H -1.422 1.539 2.347
H 1.974 -0.729 0.581
H 0.535 2.080 0.418
H 2.705 1.065 -0.517

Bond lengths, start to saddle to product (Å; atoms in order): O6-C7 1.43, 1.93, 3.10; N8-H18 1.01, 1.28, 2.32; O6-H18 2.50, 1.27, 0.96


C[C@H]1[C@H]2CC(=C=S)[C@@H]1C2 → C=CC1CC=C(C=S)C1

19
reactant, positions in Å
C -0.270 1.723 -1.067
C -0.869 0.759 -0.072
C -0.992 -0.760 -0.382
C 0.450 -1.168 -0.719
C 1.134 -0.404 0.417
C 2.405 -0.306 0.685
S 3.934 -0.200 1.006
C -0.035 0.231 1.136
C -1.028 -0.962 1.152
H 0.727 1.414 -1.379
H -0.183 2.719 -0.631
H -0.896 1.802 -1.955
H -1.828 1.126 0.298
H -1.772 -1.148 -1.033
H 0.776 -0.834 -1.702
H 0.604 -2.243 -0.642
H 0.183 0.834 2.011
H -0.670 -1.911 1.550
H -1.987 -0.688 1.586

19
transition state, 215 kJ/mol above the reactant
C -0.064 1.573 -1.102
C -0.996 0.860 -0.322
C -1.100 -0.655 -0.327
C 0.315 -1.174 -0.632
C 1.052 -0.494 0.517
C 2.107 0.355 0.181
S 3.659 0.661 0.222
C 0.135 -0.276 1.516
C -1.187 -0.942 1.173
H 1.082 1.274 -0.580
H -0.140 2.654 -1.073
H 0.147 1.194 -2.100
H -1.610 1.392 0.393
H -1.880 -1.080 -0.964
H 0.701 -0.891 -1.609
H 0.372 -2.261 -0.542
H 0.350 0.238 2.441
H -1.227 -2.005 1.427
H -2.035 -0.440 1.637

19
product, -49 kJ/mol relative to the reactant
C -1.049 1.787 -1.154
C -1.680 0.752 -0.604
C -1.096 -0.594 -0.275
C 0.327 -0.808 -0.813
C 1.202 -0.347 0.331
C 2.614 -0.054 0.171
S 3.615 0.552 1.300
C 0.501 -0.309 1.478
C -0.927 -0.708 1.264
H 3.016 -0.260 -0.821
H -1.561 2.725 -1.313
H -0.010 1.740 -1.453
H -2.718 0.877 -0.311
H -1.779 -1.362 -0.639
H 0.511 -0.272 -1.743
H 0.506 -1.867 -1.013
H 0.926 -0.052 2.437
H -1.084 -1.736 1.607
H -1.631 -0.078 1.809

Changing bonds at start, saddle and product (Å; atoms numbered as listed): C1-H10 1.09, 1.29, 4.56; C2-C8 1.56, 2.44, 3.20; C6-H10 3.17, 1.57, 1.09